Calculated reactions, lowest barriers found (gas phase, no zero-point energy; reactants and products apart; from a machine-learned potential, ±0.7 kcal/mol)

Reactant: C#[N+][O-].C=C=CS(C)(=O)=O
Product: C=C1ON=CC1S(C)(=O)=O
Barrier: 11.4 kcal/mol
Reaction energy: -61.9 kcal/mol

Reactant: C#[N+][O-].C=C=CS(C)(=O)=O
Product: CS(=O)(=O)/C=C1\CC=NO1
Barrier: 13.9 kcal/mol
Reaction energy: -64.3 kcal/mol

Reactant: C#[N+][O-].C=C=CS(C)(=O)=O
Product: C=C1C=S(C)(=O)OC=[N+]1[O-]
Barrier: 50.0 kcal/mol
Reaction energy: 5.1 kcal/mol

Reactant: C#[N+][O-].C=C=CS(C)(=O)=O
Product: C#N.C=C1OC1S(C)(=O)=O
Barrier: 51.7 kcal/mol
Reaction energy: -39.8 kcal/mol

* * *

Reactant: C#[N+][O-].C=C=COC(C)=O
Product: CC(=O)O/C=C1\C=NOC1
Barrier: 10.7 kcal/mol
Reaction energy: -61.6 kcal/mol

Reactant: C#[N+][O-].C=C=COC(C)=O
Product: C=C1C=NOC1OC(C)=O
Barrier: 12.4 kcal/mol
Reaction energy: -66.1 kcal/mol

Reactant: C#[N+][O-].C=C=COC(C)=O
Product: CC(=O)O/C=C1/CC=NO1
Barrier: 13.4 kcal/mol
Reaction energy: -60.8 kcal/mol

Reactant: C#[N+][O-].C=C=COC(C)=O
Product: C=C1ON=CC1OC(C)=O
Barrier: 14.8 kcal/mol
Reaction energy: -61.7 kcal/mol

Reactant: C#[N+][O-].C=C=COC(C)=O
Product: C=C=COC1(C)OC=NO1
Barrier: 22.1 kcal/mol
Reaction energy: -25.8 kcal/mol

Reactant: C#[N+][O-].C=C=COC(C)=O
Product: C#CC(OC(C)=O)[N+](=C)[O-]
Barrier: 39.8 kcal/mol
Reaction energy: -16.6 kcal/mol